[1,2] shift of a group, calculated barrier and reaction energy (electronic energies, gas phase; closed-shell steps only; from a machine-learned potential)

(barrier, reaction energy; kcal/mol)
CC/N=C(\F)P(F)CC>>CCN([C]F)P(F)CC  44.1 ± 0.7  20.9 ± 0.6
COC#CN(C)C=C=C(C)C>>CC(=O)[C]N(C)C=C=C(C)C  37.9 ± 2.2  -25.9 ± 0.8
O=[N+]([O-])C(Cl)C[S-]>>O=NOC(Cl)C[S-]  61.2 ± 2.1  1.2 ± 0.5
O=Cc1ccc[nH]1>>O=CC1[C]NC=C1  70.3 ± 0.5  59.8 ± 0.5
CCC[SiH2]C(C)=N>>C[C]N[SiH2]CCC  30.7 ± 0.5  21.9 ± 0.5
N=CC#CC([SiH3])(C=N)N=O>>N=CC#C/C(C=N)=[N+](/[O-])[SiH3]  17.3 ± 0.7  -20.4 ± 0.7